Calculated reactions (gas phase, no zero-point energy; products apart; ±0.6 kcal/mol)

C#C[NH:1]C(C(CC)OCC)=[O:2]>>C#C/[N:1]=C(\C(CC)OCC)[OH:2]
broken N1–H3; formed O2–H3
energy change 8.4 kcal/mol, Ea = 45.4 kcal/mol

CCOC(CC)C(=O)[NH:2]C#[CH:1]>>CCOC(CC)C(=O)[N:2]=C=[CH2:1]
broken N2–H3; formed C1–H3
energy change -5.6 kcal/mol, Ea = 81.6 kcal/mol

C#C[NH:1][C:2](=O)[CH:3](CC)OCC>>C#C[N:1]=[C:2]=O.CCO[CH2:3]CC
broken N1–H4, C2–C3; formed C3–H4
energy change 20.7 kcal/mol, Ea = 90.3 kcal/mol

NC1=NC=[CH:3][C:2]1(S)[SiH2:1]N>>NC1=[C:2](S)[CH:3]([SiH2:1]N)C=N1
broken Si1–C2; formed Si1–C3
energy change 2.6 kcal/mol, Ea = 13.6 kcal/mol

N[SiH2:1][C:2]1(S)C=CN=[C:3]1N>>N[SiH2:1][C:3]1(N)N=CC=[C:2]1S
broken Si1–C2; formed Si1–C3
energy change 6.9 kcal/mol, Ea = 20.6 kcal/mol

N[SiH2][C:1]1([SH:2])C=CN=[C:3]1N>>N[SiH2][C:1]1=CC=N[C:3]1(N)[SH:2]
broken C1–S2; formed S2–C3
energy change 12.5 kcal/mol, Ea = 31.7 kcal/mol

N[SiH2]C1([SH:1])C=C[N:2]=[C:3]1N>>N[SiH2][C@@]12C=C[NH:2][C@:3]1(N)[S:1]2
broken S1–H4; formed S1–C3, N2–H4
energy change 11.8 kcal/mol, Ea = 52.3 kcal/mol

N[SiH2:1]C1(S)[CH:2]=CN=[C:3]1N>>N[Si@@H:1]1[C@@]2(S)[C@@H:2]1C=N[C@@H:3]2N
broken Si1–H4; formed Si1–C2, C3–H4
energy change 23.4 kcal/mol, Ea = 56.3 kcal/mol

N[SiH2]C1([SH:1])[CH:2]=CN=[C:3]1N>>N[SiH2][C@@]12[S:1][C@@H:2]1C=N[C@H:3]2N
broken S1–H4; formed S1–C2, C3–H4
energy change 11.1 kcal/mol, Ea = 60.4 kcal/mol

C=C/C(=C/C(C)=[NH:2])[OH:1]>>C=CC(/C=C(/C)[NH2:2])=[O:1]
broken O1–H3; formed N2–H3
energy change -5.4 kcal/mol, Ea = 2.7 kcal/mol